[R]C=CC=C with hydrogen chloride (addition): calculated barriers against R (gas phase, electronic energies; relative to separate molecules; lowest routes found; ±2 kJ/mol)

R = 4-aminophenyl: C=C/C=C/c1ccc(N)cc1.Cl → C=CC(Cl)Cc1ccc(N)cc1

barrier relative to R = H, reaction energy (kJ/mol)
trimethylsilyl: -22, -58
dihydroxyboryl: -13, -69
dimethylphosphino: -1, -56
H: 0, -70
allyl: 3, -64
cyclopropyl: 18, -57
4-aminophenyl: 21, -48
4-pyridyl: 25, -49
(R = H: 152 kJ/mol)